Isomers, calculated energies in kJ/mol (gas phase, no zero-point energy; best shapes found; ±2 kJ/mol)

isomer,energy
CCC1(CC)CNC(=O)C1,0
CCC1(C)CCN(C=O)C1,31
CCC(C)(CC)CN=C=O,41

isomer,energy
C=C(CC)C(=S)CC,0
C/C=C(/C)C(=S)CC,2
C=CC(C)C(=S)CC,14
C=C1[C@H](C)[C@]1(S)CC,96

isomer,energy
O=CN1CC(=S)S1,0
[O-]C1[NH+]=CC(=S)S1,37
S=C1CN2OC2S1,132
S=CN1CC(=S)O1,157
SC1=CN2OC2S1,168

isomer,energy
C[C@H]1CC[C@H](CN)SN1,0
C[C@H]1CC[C@@H](CN)SN1,3
C/C=C\CC(CN)SN,72

isomer,energy
C=C1CN(C)/C(=C/C=N)C=N1,0
C=C1CN(C)C(/C=C\N)=C=N1,159
CN1C[C@]23C[C@@H](N)C=C1C2=N3,376

isomer,energy
C=CC/C(=N/O)C(=O)OC,0
C=C/C=C(/NO)C(=O)OC,20
COC(=O)[C@]1(N=O)C[C@H]1C,68

isomer,energy
N#C/C=N/CCCF,0
N#CC(F)N1CCC1,41
N=C1[C@H](F)N2CC[C@H]12,139

isomer,energy
CC1=C(Cl)C(=P)C1=O,0
C=C1C(=O)C(P)=C1Cl,22
C=C1C(=O)[C@H]2P[C@@]12Cl,28
C=C=C(Cl)C(P)=C=O,84

isomer,energy
BO/C(N)=C\CCCl,0
BOC(N)/C=C/CCl,8
[BH3-]OC(=[NH2+])/C=C/CCl,65

isomer,energy
OCN1CN=CC1Br,0
OCN1C=C(Br)NC1,62
C=[NH+][C-](Br)/C=N\CO,154
OCN1[CH-][NH+]=C(Br)C1,176